Easiest reactions found, calculated (gas phase, electronic energies; reactants and products apart; machine-learned potential, ±3 kJ/mol)

From C=CC(O)(CC[SiH3])OC

| product | barrier (kJ/mol) | reaction energy (kJ/mol) |
|---|---|---|
| C=CC(=O)CC[SiH3].CO | 185 | 36 |
| C/C=C(/O)CC[SiH3].C=O | 198 | 54 |
| CO[C@]1(CC[SiH3])O[C@H]1C | 295 | 38 |
| C=C=C(CC[SiH3])OC.O | 316 | 122 |
| C=C.COC(=O)CC[SiH3] | 318 | -9 |
| C=CC(=O)OC.CC[SiH3] | 324 | -17 |

* * *

From C=C(Cl)OC(C)=N

| product | barrier (kJ/mol) | reaction energy (kJ/mol) |
|---|---|---|
| CC#N.CC(=O)Cl | 104 | -69 |
| C=C(Cl)NC(C)=O | 198 | -81 |
| C#CCl.CC(N)=O | 220 | 93 |

* * *

From CCC(Br)C=N.CSC1N=N1

| product | barrier (kJ/mol) | reaction energy (kJ/mol) |
|---|---|---|
| CC[C@H](Br)[C@@H](N)N1N=C1SC | 190 | -41 |